Easiest reactions found, calculated (gas phase, electronic energies; relative to separate molecules)

From CSC#C/N=C(/C)OP
  C[S+]=C=C=NC(C)O[PH-]   barrier 49.3 ± 2.1 kcal/mol   energy change +34.4 ± 2.1 kcal/mol

From C#COC1CC1.CPCCCS
  C=C(OC1CC1)SCCCPC   barrier 42.0 ± 0.8 kcal/mol   energy change -47.6 ± 0.8 kcal/mol
  C=C(OC1CC1)C(S)CCPC   barrier 64.0 ± 2.2 kcal/mol   energy change -51.2 ± 0.8 kcal/mol